Ring closure (ring of 5), calculated (electronic energies, gas phase; closed-shell steps only)

(reaction energy; kJ/mol)
CC#CCC(=O)/C=C(/[O-])CC(F)(F)F | CC1=[C-]CC(=O)C1C(=O)CC(F)(F)F | 84 ± 4
C=CC(=C/C)/C(Cl)=N\N=C\C | C=CC1=C(Cl)[N-]/[N+](=C/C)C1C | 15 ± 3
NC/C(N=S)=N/SO | NCC1=NSS(O)=N1 | -175 ± 3
C#CC(=S)CC(N)CC | [CH-]=C1[NH2+]C(CC)CC1=S | 121 ± 3
O=C(Cl)C(=S)C1=CC1 | [S-]C1=C2CC2[O+]=C1Cl | 118 ± 9
C=CNC(O)=C=NC(=O)OC | CO/C([O-])=N/C1=C(O)[NH+]=CC1 | -112 ± 4
C=COC(=C)C(C)(C)CSC | CSCC(C)(C)[C-]1CCC=[O+]1 | 123 ± 3